Easiest reactions found, calculated (gas phase, electronic energies; relative to separate molecules; products apart, ions in contact; closed-shell steps only; machine-learned potential)

# NN.O=C=CCO

| product | barrier (kcal/mol) | reaction energy (kcal/mol) |
|---|---|---|
| NNC(=O)CCO | 35.3 ± 0.5 | -44.6 ± 0.5 |
| NNC(C=O)CO | 64.4 ± 0.5 | -21.8 ± 0.5 |

# C[Si](C)(N)N=S.NNC(S)(Cl)Br

| product | barrier (kcal/mol) | reaction energy (kcal/mol) |
|---|---|---|
| C[Si](C)(N)NSBr.NNC(=S)Cl | -0.4 ± 2.2 | -49.9 ± 2.2 |
| C[Si](C)(N)[NH+]=S.NNC([S-])(Cl)Br | 6.1 ± 2.2 | -5.9 ± 2.2 |

# CS/C=C\N(C)C.NN

| product | barrier (kcal/mol) | reaction energy (kcal/mol) |
|---|---|---|
| CSCC(NN)N(C)C | 51.6 ± 0.6 | -17.4 ± 0.7 |
| CSC(CN(C)C)NN | 55.1 ± 2.1 | -20.3 ± 0.7 |

# C=CO.CN(C)/C=C\C(N)=O

| product | barrier (kcal/mol) | reaction energy (kcal/mol) |
|---|---|---|
| CN(C)/C=C\C(=O)NCCO | 64.3 ± 0.8 | -16.4 ± 0.8 |

# N=CCC(F)F.NC1=CCC=N1

| product | barrier (kcal/mol) | reaction energy (kcal/mol) |
|---|---|---|
| NC1=NCCC1N/C=C/C(F)F | 51.3 ± 2.2 | -20.1 ± 0.8 |
| N=C[C@@H](C(F)F)[C@@H]1CCN=C1N | 51.7 ± 2.2 | -22.6 ± 0.8 |

# O=C=CS.O=[O+][O-]

| product | barrier (kcal/mol) | reaction energy (kcal/mol) |
|---|---|---|
| O=C=CSOOO | 7.4 ± 0.6 | -41.8 ± 0.5 |
| O=C1OOOC1S | 8.6 ± 0.5 | -68.3 ± 0.6 |
| O=C=C[S-].O=[O+]O | 9.5 ± 2.1 | -11.3 ± 2.1 |

# C#CCC=C=O.C=[N+](C)[O-]

| product | barrier (kcal/mol) | reaction energy (kcal/mol) |
|---|---|---|
| C#CC/C=C1\OCN(C)O1 | 4.0 ± 0.7 | -23.3 ± 0.7 |
| CN1CC(CC=C=O)=CO1 | 15.9 ± 0.7 | -45.9 ± 0.7 |
| C#CCC(=C=O)CN(C)O | 26.1 ± 0.7 | -20.3 ± 0.7 |
| C#CC/C=C(/[O-])C[N+](C)=O | 26.6 ± 2.1 | 7.1 ± 2.1 |

# CC[C@@]1(C)C=NO[C@H]1F

| product | barrier (kcal/mol) | reaction energy (kcal/mol) |
|---|---|---|
| CCC(C)(C=N)C(=O)F | 52.8 ± 2.1 | -34.2 ± 0.6 |
| CCC(C)=C=N.O=CF | 66.5 ± 0.7 | 0.0 ± 0.6 |
| C=C.CC1=CNOC1F | 66.9 ± 0.6 | 37.7 ± 0.6 |

# CCNC1=NC1C(C)=O

| product | barrier (kcal/mol) | reaction energy (kcal/mol) |
|---|---|---|
| CCNc1ncc(C)o1 | 36.7 ± 0.6 | -33.6 ± 0.6 |
| CCN=C=N/C=C(/C)O | 41.5 ± 0.6 | -10.2 ± 0.6 |
| CCN=C=N/C=C(\C)O | 52.8 ± 0.6 | -5.7 ± 0.6 |
| C=C(O)C1N=C1NCC | 68.9 ± 0.7 | 10.5 ± 0.6 |
| CCNC1=NC/1=C(\C)O | 70.1 ± 0.6 | 24.3 ± 0.6 |
| CCN=C=NCC(C)=O | 73.3 ± 0.7 | -15.0 ± 0.6 |
| CC/N=C1/NC1C(C)=O | 80.3 ± 0.6 | 6.3 ± 0.6 |

# O.O=C=Cc1ccccc1

| product | barrier (kcal/mol) | reaction energy (kcal/mol) |
|---|---|---|
| O=C(O)/C=C1/C=CC=CC1 | 38.8 ± 0.4 | -8.4 ± 0.4 |
| O=C(O)Cc1ccccc1 | 40.8 ± 0.4 | -34.1 ± 0.4 |
| O=C=CC1=CCC(O)C=C1 | 74.0 ± 0.5 | 20.9 ± 0.4 |
| O=C=CC1=CC=CCC1O | 74.5 ± 0.4 | 20.6 ± 0.4 |
| O=C=C[C@H]1C=C[C@H](O)C=C1 | 79.4 ± 0.4 | 27.5 ± 0.4 |

# CN(C)/C=C/c1cccs1.[SiH4]

| product | barrier (kcal/mol) | reaction energy (kcal/mol) |
|---|---|---|
| CN(C)/C=C/C1([SiH3])C=CCS1 | 43.8 ± 0.8 | -4.9 ± 0.8 |
| CN(C)/C=C/[C@@H]1C=C[C@@H]([SiH3])S1 | 44.4 ± 0.8 | -4.3 ± 0.8 |
| CN(C)C([SiH3])/C=C1/CC=CS1 | 56.2 ± 0.8 | -0.9 ± 0.8 |
| CN(C)C/C=C1\SC=CC1[SiH3] | 59.4 ± 0.8 | -5.4 ± 0.8 |
| CN(C)/C=C/[C@@H]1SC=C[C@H]1[SiH3] | 63.9 ± 0.8 | -5.6 ± 0.8 |
| CN(C)/C=C/C1([SiH3])CC=CS1 | 73.6 ± 0.9 | -4.2 ± 0.8 |
| C.CN([SiH3])/C=C/c1cccs1 | 81.9 ± 0.8 | -28.4 ± 0.8 |

# CCN(CC)NSS

| product | barrier (kcal/mol) | reaction energy (kcal/mol) |
|---|---|---|
| CCN(CC)[NH2+]S[S-] | 32.0 ± 0.6 | 15.5 ± 0.6 |
| CCN(CC)SNS | 58.4 ± 0.6 | -3.5 ± 0.6 |
| C=C.CCNNSS | 73.8 ± 0.6 | 21.0 ± 0.6 |